Calculated reactions and barriers (electronic energies, gas phase; reactants and products apart; closed-shell steps only; from a machine-learned potential)

N/C(C=[C:3]=O)=[CH:2]/CC[CH3:1] → NC1=C[C:3](=O)[CH2:1]CC[CH2:2]1 (rearrangement): broken C1–H4; formed C1–C3, C2–H4; barrier 60.1 ± 0.6 kcal/mol, ΔE = -24.7 ± 0.6 kcal/mol

CC[CH2:1]/[CH:2]=C(/N)C=[C:3]=O → CC[CH:1]1[CH2:2]C(N)=C[C:3]1=O (rearrangement): broken C1–H4; formed C1–C3, C2–H4; barrier 68.2 ± 0.6 kcal/mol, ΔE = -32.0 ± 0.6 kcal/mol

C[CH2:1]C/[CH:2]=C(/N)C=[C:3]=O → C[CH:1]1C[CH2:2]C(N)=C[C:3]1=O (rearrangement): broken C1–H4; formed C1–C3, C2–H4; barrier 74.2 ± 0.6 kcal/mol, ΔE = -33.2 ± 0.6 kcal/mol

CCC[CH:1]([NH:2]N)[N:3](C)CN → CCC/[CH:1]=[N:2]/N.C[NH:3]CN (fragmentation): broken C1–N3, N2–H4; formed N3–H4; barrier 52.0 ± 0.7 kcal/mol, ΔE = 8.8 ± 0.7 kcal/mol

CCCC(NN)[N:1](C)[CH2:2][NH2:3] → CCCC(NN)[NH:1]C.[CH2:2]=[NH:3] (fragmentation): broken N1–C2, N3–H4; formed N1–H4; barrier 53.3 ± 0.7 kcal/mol, ΔE = 18.3 ± 0.7 kcal/mol

C=C=C(C)C(=[NH:1])[NH:2]N → C=C=C(C)/C([NH2:1])=[N:2]\N ([1,3] hydrogen shift): broken N2–H3; formed N1–H3; barrier 49.8 ± 0.6 kcal/mol, ΔE = 2.1 ± 0.6 kcal/mol

C=[C:1]=[C:2](C)C(NN)=[NH:3] → C=[CH:1][C:2]1(C)C(NN)=[N:3]1 (rearrangement): broken N3–H4; formed C1–H4, C2–N3; barrier 60.3 ± 2.1 kcal/mol, ΔE = 14.2 ± 0.6 kcal/mol

CCON1[CH:1]=[CH:2]1.F[CH:4](Cl)C=[O:3] → CCON1[CH2:1][CH:2]1[O:3]/C=[C:4](\F)Cl (addition): broken C4–H5; formed C1–H5, C2–O3; barrier 34.9 ± 0.8 kcal/mol, ΔE = -33.9 ± 0.8 kcal/mol

S=C1CC=[C:1]2OC1=C=[N:2]2 → [S-]C1=C(C#[N:2])[O+]=[C:1]=CC1 (ring opening): broken C1–N2; barrier 3.4 ± 2.1 kcal/mol, ΔE = -65.1 ± 2.1 kcal/mol

C1SC[C@@H:2]2N[NH:1]C[C@H]12 → C1SC[C-:2]2N[NH2+:1]CC12 (hydrogen shift): broken C2–H3; formed N1–H3; barrier 73.0 ± 0.6 kcal/mol, ΔE = 66.8 ± 0.6 kcal/mol

C1N[NH:1][C@@H:2]2[C@H]1CS[CH2:3]2 → C1N[N:1]=[CH:2]C1CS[CH3:3] (rearrangement): broken N1–H4, C2–C3; formed C3–H4; barrier 94.7 ± 0.6 kcal/mol, ΔE = 3.6 ± 0.6 kcal/mol

C1NN[C@@H:1]2[C@H]1C[S:3][CH2:2]2 → C1NN[C:1](=[CH2:2])C1C[SH:3] (rearrangement): broken C1–H4, C2–S3; formed S3–H4; barrier 99.0 ± 0.6 kcal/mol, ΔE = 12.5 ± 0.6 kcal/mol

C1SC[C@@H:3]2[C@H]1N[NH:2][CH2:1]2 → C1SC[CH2:3]C1N[N:2]=[CH2:1] (rearrangement): broken C1–C3, N2–H4; formed C3–H4; barrier 101.9 ± 0.6 kcal/mol, ΔE = 6.5 ± 0.6 kcal/mol

C1SC[C@H:3]2CN[NH:1][C@@H:2]12 → C1SC[CH2:3]CN/[N:1]=[CH:2]\1 (rearrangement): broken N1–H4, C2–C3; formed C3–H4; barrier 103.3 ± 0.6 kcal/mol, ΔE = 12.0 ± 0.6 kcal/mol

C1SC[C@H:3]2CN[NH:1][C@@H:2]12 → C1SC[CH2:3]CN/[N:1]=[CH:2]/1 (rearrangement): broken N1–H4, C2–C3; formed C3–H4; barrier 111.9 ± 0.6 kcal/mol, ΔE = 16.4 ± 0.6 kcal/mol